Computed barriers for different R in [R]CC#N with pyridine ([4+2] cycloaddition) (electronic energies, gas phase; relative to separate molecules; lowest routes found; from a machine-learned potential, ±0.04 eV)

R = hydroxymethyl: N#CCCO.c1ccncc1 → OCCC1=N[C@H]2C=C[C@@H]1C=N2

| R | barrier (eV) | reaction energy (eV) |
|---|---|---|
| fluoromethyl | 1.80 | 0.68 |
| allyl | 1.82 | 0.77 |
| H | 1.84 | 0.79 |
| 2-hydroxyethyl | 1.84 | 0.73 |
| isopropyl | 1.86 | 0.78 |
| hydroxymethyl | 1.91 | 0.63 |